Easiest calculated reactions found for O=[N+]([O-])c1ccco1, by partner (electronic energies, gas phase; reactants and products apart; from a machine-learned potential, ±0.7 kcal/mol)

- dimethylamine → CN(C)c1ccco1.O=NO (barrier 30.8 kcal/mol, reaction energy -12.9 kcal/mol)
- hydroxyborane → OBON(O)c1ccco1 (barrier 34.6 kcal/mol, reaction energy -39.4 kcal/mol)
- hydrogen chloride → O=[N+]([O-])[C@H]1C=C[C@H](Cl)O1 (barrier 35.0 kcal/mol, reaction energy -5.4 kcal/mol)
- methylamine → CNc1ccco1.O=NO (barrier 36.2 kcal/mol, reaction energy -11.4 kcal/mol)
- nitric acid → O=[N+]([O-])C1=C[C@H]2ON(O)O[C@H]2O1 (barrier 37.2 kcal/mol, reaction energy +5.0 kcal/mol)